Easiest calculated reactions found for COCC=N, by partner (electronic energies, gas phase; relative to separate molecules; machine-learned potential, ±0.6 kcal/mol)

| partner | products | barrier (kcal/mol) | reaction energy (kcal/mol) |
|---|---|---|---|
| formonitrile oxide | COCC1NC=NO1 | 10.4 | -42.2 |
| nitrone | COCC1NCN(C)O1 | 12.2 | -24.8 |
| hydrogen fluoride | COCC(N)F | 25.6 | -17.4 |
| 2-methoxybutadiene | COCC1CC=C(OC)CN1 | 28.6 | -33.0 |
| pyridine | COC[C@H]1N[C@H]2C=C[C@@H]1C=N2 | 30.0 | +4.2 |
| dimethylamine | COCC(N)N(C)C | 37.7 | -17.7 |